Easiest reactions found, calculated (gas phase, no zero-point energy; products apart)

# C[C@H]1C(O)=C2ON[C@@H]21

| product | barrier (kcal/mol) | reaction energy (kcal/mol) | kind |
|---|---|---|---|
| CC(C=N)C(O)=C=O | 10.3 ± 2.1 | -86.7 ± 0.6 |  |
| C/C=C(\O)C1=CNO1 | 21.5 ± 0.6 | -40.8 ± 0.6 | ring opening |

# C=NC(CC)C(C)=O

| product | barrier (kcal/mol) | reaction energy (kcal/mol) | kind |
|---|---|---|---|
| C#N.CC/C=C(\C)O | 51.6 ± 0.6 | 13.3 ± 0.6 | loss of hydrogen cyanide |
| C=C1OCNC1CC | 52.3 ± 0.6 | 2.6 ± 0.6 |  |
| C/N=C\C(C)=O.C=C | 59.6 ± 0.6 | 31.1 ± 0.6 | loss of ethylene |
| C=N/C(CC)=C(\C)O | 69.1 ± 0.6 | 10.8 ± 0.6 | [1,3] hydrogen shift |
| C=C=O.CC/C=N/C | 69.3 ± 0.6 | 25.6 ± 0.6 | loss of ketene |
| C=NC(CC)C(=C)O | 70.3 ± 0.6 | 9.9 ± 0.6 | [1,3] hydrogen shift |
| CCC1=C(C)OCN1 | 74.7 ± 0.6 | 1.8 ± 0.6 |  |
| [CH]NC(CC)C(C)=O | 84.8 ± 0.6 | 34.5 ± 0.6 | [1,2] hydrogen shift |